Calculated reactions (gas phase, electronic energies; closed-shell steps only; ±3 kJ/mol)

NS[C@@H]1OCC[CH2:1][C@H:2]1[OH:3] → NSC1OCC[CH:1]=[CH:2]1.[OH2:3] (loss of water): broken C1–H4, C2–O3; formed O3–H4; barrier 337 kJ/mol

NS[C@@H:1]1[O:2]CCC[C@H:3]1O → NS/[CH:1]=[C:3](\O)CCC[OH:2] (rearrangement): broken C1–O2, C3–H4; formed O2–H4; barrier 358 kJ/mol

NS[C@@H:1]1OCCC[C@H:2]1[OH:3] → NS[CH2:1]OCCC[CH:2]=[O:3] (rearrangement): broken C1–C2, O3–H4; formed C1–H4; barrier 387 kJ/mol

NS[C@@H]1OCC[CH2:1][C@H:2]1[OH:3] → NSC(OCC[CH3:1])[CH:2]=[O:3] (rearrangement): broken C1–C2, O3–H4; formed C1–H4; barrier 394 kJ/mol